Calculated start, saddle point and product (gas phase, no zero-point energy; from a machine-learned potential, ±0.7 kcal/mol)

C/C=C(C)/C(=C/Cl)C(=S)Br → CC1=C(C(=S)Br)[C@@H](Cl)[C@@H]1C (ring closure (ring of 4))

18
reactant, positions in Å
C 1.117 2.252 0.652
C 0.862 0.780 0.660
C -0.071 0.151 -0.069
C -0.977 0.859 -1.048
C -0.238 -1.313 0.071
C -0.335 -1.882 1.277
Cl -0.418 -3.579 1.531
C -0.240 -2.111 -1.180
S 1.030 -2.288 -2.139
Br -1.950 -2.864 -1.599
H 0.400 2.792 0.038
H 2.118 2.467 0.275
H 1.067 2.652 1.665
H 1.503 0.177 1.294
H -0.407 1.353 -1.836
H -1.668 0.165 -1.520
H -1.572 1.619 -0.543
H -0.343 -1.294 2.182

18
transition state, 29 kcal/mol above the reactant
C 0.860 1.642 1.498
C 0.716 0.310 0.831
C 0.148 0.116 -0.448
C -0.004 1.184 -1.481
C -0.453 -1.147 -0.399
C -0.692 -1.312 0.997
Cl -0.459 -2.813 1.828
C -0.730 -2.031 -1.508
S -0.038 -1.934 -2.967
Br -2.105 -3.324 -1.170
H 0.038 2.314 1.255
H 1.790 2.123 1.183
H 0.908 1.528 2.579
H 1.368 -0.475 1.191
H 0.967 1.544 -1.818
H -0.555 0.822 -2.343
H -0.540 2.036 -1.056
H -1.343 -0.645 1.536

18
product, -5 kcal/mol relative to the reactant
C -0.026 1.409 1.664
C 0.502 0.172 0.965
C 0.388 0.133 -0.546
C 0.892 1.074 -1.568
C -0.376 -0.987 -0.549
C -0.434 -1.072 0.953
Cl 0.248 -2.547 1.683
C -0.997 -1.763 -1.597
S -0.611 -1.752 -3.162
Br -2.422 -2.855 -0.919
H -1.035 1.645 1.323
H 0.610 2.271 1.462
H -0.055 1.259 2.742
H 1.499 -0.090 1.319
H 1.977 0.994 -1.641
H 0.465 0.867 -2.545
H 0.662 2.100 -1.276
H -1.411 -0.917 1.402

Bond lengths, start to saddle to product (Å; atoms in order): C2-C6 2.98, 2.15, 1.56


C=C(C[C@@](C)(O)S)[C@@H](C)O → C=C(C)C(C)O.CC(O)=S

24
reactant, positions in Å
C 1.196 -1.259 1.361
C 0.432 -0.848 0.347
C 0.931 0.251 -0.559
C 0.248 1.622 -0.492
C 1.068 2.649 -1.259
O -1.031 1.483 -1.113
S 0.078 2.256 1.208
C -0.922 -1.459 0.046
C -1.183 -2.787 0.720
O -1.970 -0.586 0.466
H 0.896 -2.062 2.019
H 2.150 -0.790 1.562
H 0.852 -0.071 -1.603
H 1.987 0.416 -0.346
H 0.555 3.610 -1.271
H 1.192 2.307 -2.285
H 2.047 2.786 -0.804
H -1.496 2.317 -0.993
H -0.583 1.190 1.683
H -0.990 -1.597 -1.040
H -2.153 -3.161 0.398
H -1.215 -2.665 1.801
H -0.418 -3.517 0.464
H -1.925 0.191 -0.107

24
transition state, 37 kcal/mol above the reactant
C 0.542 -0.521 1.803
C 0.345 -0.688 0.386
C 1.035 0.171 -0.472
C 0.162 1.826 -0.354
C 0.952 2.545 -1.439
O -1.149 1.550 -0.813
S 0.253 2.477 1.222
C -0.837 -1.471 -0.129
C -0.733 -2.941 0.222
O -2.037 -0.984 0.454
H -0.065 -1.154 2.441
H 1.586 -0.496 2.106
H 0.931 -0.019 -1.535
H 2.021 0.496 -0.165
H 0.532 3.542 -1.559
H 0.868 2.018 -2.388
H 1.995 2.638 -1.154
H -1.718 2.049 -0.216
H 0.220 0.585 1.947
H -0.879 -1.354 -1.216
H -1.596 -3.467 -0.180
H -0.723 -3.067 1.303
H 0.175 -3.375 -0.192
H -2.131 -0.082 0.131

24
product, +4 kcal/mol relative to the reactant
C 0.496 -0.807 1.627
C 0.535 -0.933 0.134
C 1.562 -0.496 -0.598
C -0.054 2.724 0.213
C 0.620 3.003 -1.087
O -1.258 2.158 0.017
S 0.531 3.039 1.695
C -0.659 -1.567 -0.538
C -0.998 -2.936 0.014
O -1.823 -0.762 -0.355
H 0.613 -1.785 2.097
H 1.290 -0.157 1.986
H 1.571 -0.616 -1.675
H 2.422 -0.023 -0.140
H -0.010 3.661 -1.686
H 0.736 2.066 -1.633
H 1.587 3.462 -0.926
H -1.641 1.998 0.892
H -0.462 -0.406 1.956
H -0.442 -1.655 -1.609
H -1.839 -3.357 -0.532
H -1.277 -2.859 1.064
H -0.144 -3.606 -0.076
H -1.608 0.131 -0.639

Bond lengths, start to saddle to product (Å; atoms in order): C3-C4 1.53, 1.87, 3.69; S7-H19 1.34, 2.03, 3.59; C1-H19 3.04, 1.16, 1.09